Ring opening, calculated barrier and reaction energy (gas phase, no zero-point energy; closed-shell steps only; machine-learned potential)

(barrier, reaction energy; kcal/mol)
- C=C1OCN2N(C1=N)C2(C)C → C=C1OCN=[N+]([C-](C)C)C1=N: 36.8 ± 0.8, 4.7 ± 0.8
- O=NC1=C=[NH+][C-]=N1 → [C-]#[N+]C(=C=N)N=O: 12.8 ± 2.1, -40.1 ± 2.1
- CCSC1=CSCN=C1[SiH2]C → C=N/C([SiH2]C)=C(\C=S)SCC: 26.7 ± 0.8, 20.1 ± 0.8
- C=CC1=C(CC)ON1 → C=CC(=N)C(=O)CC: 18.6 ± 2.1, -57.4 ± 0.6
- N[C@@H]1O[C@H]1C(=S)Cl → [NH2+]=CO/C=C(/[S-])Cl: 33.7 ± 0.5, 15.2 ± 0.5
- O=C=CC1NO1 → O=C=C/C=[NH+]/[O-]: 36.3 ± 0.4, -7.1 ± 0.5
- CN1OCC1(C)NO → C[N-]OC/C(C)=[NH+]/O: 45.0 ± 2.1, 43.3 ± 2.1
- C=C1ONC=C(S)C1=C → C=C([O-])C(=C)C(=[SH+])C=N: 23.3 ± 0.6, 4.0 ± 2.1
- O=C1[C@@H]2C=C(CO)S[C@]12F → [O-]c1ccc(CO)[s+]c1F: 5.5 ± 0.7, -21.3 ± 0.7
- COC1=C(C)C=CCO1 → C=C/C=C(/C)C(=O)OC: 17.2 ± 0.4, -16.9 ± 0.4